Addition, calculated (electronic energies, gas phase; relative to separate molecules; closed-shell steps only; machine-learned potential)

barrier, reaction energy in kcal/mol
- C=C(C=N)CC.NC(=S)/C=C\Cl → C/C=C(/C=N)CSC(N)/C=C\Cl: 33.8 ± 0.8, -4.0 ± 0.8
- CC1(C)CSP1.O=C=C(F)F → CC1(C)CSP1C(F)(F)C=O: 13.2 ± 0.8, -52.3 ± 0.8
- C#COC=C=C.O=c1cc(O)oo1 → C#CO[C@@H](C#C)[C@]1(O)CC(=O)OO1: 42.9 ± 0.6, -15.6 ± 0.6
- C=CO[SiH2]C.CN/C=C(\C)S → C[SiH2]OC(C)N(C)/C=C(\C)S: 49.3 ± 0.8, -21.2 ± 0.8
- C=CCC(=C)C.SC#CC1CC1 → C=C(C)CCCSC#CC1CC1: 47.2 ± 2.2, -25.4 ± 0.8
- CC1(C#N)NS1.NNSCS → CC1(C(=N)SCSNN)NS1: 50.6 ± 0.8, -15.7 ± 0.8
- CC1(Cl)CC=N1.S=C=C1COO1 → CC1(Cl)CC=[N+]1/C([S-])=C1/COO1: 1.2 ± 0.8, -22.5 ± 0.8
- C=CO[SiH2]C.CN/C=C(\C)S → C/N=C/C(C)(S)CCO[SiH2]C: 35.3 ± 0.8, -25.6 ± 0.8
- C=C(Cl)C(C)=O.CN1NC1=C=O → C/C([O-])=C(/Cl)CC(=O)C1=[NH+]N1C: 18.5 ± 2.2, 5.1 ± 2.2
- N=C1C=C1N=O.NC1=CNN1 → N=C1/C(=N/O)C1NC1=CNN1: 4.9 ± 0.8, -37.6 ± 0.8
- C=CCCC#N.FCOCS → C=CCCC(=N)C(S)OCF: 93.5 ± 0.8, -4.7 ± 0.8
- FC1N=CCN1.N=C=C(Br)CN → N=C[C@@](Br)(CN)[C@H]1CNC(F)=N1: 46.3 ± 0.8, -41.3 ± 0.8
- CCNP.NCC=S → CCNPSCCN: 20.8 ± 2.1, -39.2 ± 0.6
- C1=CNCN=1.CCB(C)CC → CCB(CC)CC1C=NCN1: 13.8 ± 0.8, -73.0 ± 0.8
- CO/C(F)=C\F.COC(O)CBr → CO[C@@H](CBr)O[C@@](F)(CF)OC: 41.0 ± 0.9, -33.2 ± 0.8
- C=CSCCN.C=NCC(=S)Cl → NCCSCCC/N=C/C(=S)Cl: 26.0 ± 0.8, -30.0 ± 0.8
- C=CSCCN.C=NCC(=S)Cl → C=NCC(S)(Cl)C(=C)SCCN: 66.7 ± 0.8, -18.5 ± 0.8
- BrC1=CC1Br.C/C(S)=C/O → C=C(S)[C@@H](O)[C@H]1[C@H](Br)[C@@H]1Br: 24.9 ± 0.7, -39.1 ± 0.7
- CC(N)(N)SP1OS1.PC1=NCC=C1 → NC(N)(CC1C=C(P)NC1)SP1OS1: 65.5 ± 1.0, -8.3 ± 1.0
- COC1CC1=O.NC=C=CP → CO[C@@H]1C[C@@H]1OPC=C=CN: 44.0 ± 0.8, -36.8 ± 0.8
- CN1C/C1=C/Br.C[C@@H]1C(Cl)[C@H]1C → C[C@@H]1[C@@H](Cl)[C@]1(C)[C@H](Br)[C@@H]1CN1C: 102.7 ± 0.8, -37.5 ± 0.8
- BrCC1C=NO1.N=C(Cl)C=O → O=C=C(Cl)N[C@@H]1NO[C@H]1CBr: 49.4 ± 0.8, 3.4 ± 0.8
- CC(C)N=S.CN(C)CO → CC(C)NSOCN(C)C: 33.6 ± 2.1, -27.7 ± 2.1
- C/C=N/C(=O)S.NC(=S)C(=O)F → CC(/N=C(\O)S)NC(=S)C(=O)F: 16.9 ± 0.9, -11.5 ± 0.8
- C=C(C)ONS.CNOC(O)=S → C=C(C)ONSC(O)(S)ONC: 40.5 ± 0.8, -3.4 ± 0.8